[1,2] shift of a group: 10 computed examples (gas phase, electronic energies; closed-shell steps only)

(barrier, reaction energy; kJ/mol)
O=NC(F)(Br)P1=CC=1F → [O-]/[N+](=C(\F)Br)P1C=C1F: 79 ± 3, -20 ± 3
C=C/C(BC)=N\CNCC → C=C[BH-](C)C#[N+]CNCC: 88 ± 3, 0 ± 3
[SiH3]C1CCN=N1 → [SiH3][N+]1=NCC[CH-]1: 139 ± 2, 48 ± 2
C[Si](C)(C)C1CCN=N1 → C[Si](C)(C)[N+]1=NCC[CH-]1: 144 ± 3, 33 ± 3
C=C(S)C1COCNS1 → C=C(S)C1COC[NH+]1[S-]: 207 ± 9, 86 ± 3
CCCC1=C([C]OC)C1 → CCCC1=C(C(C)=O)C1: 211 ± 2, -269 ± 2
CC(=C=S)N=O → CC(=S)C#[N+][O-]: 215 ± 2, -24 ± 2
O=C1CN/C1=C/O → O/C=C1\[C]OCN1: 215 ± 9, 132 ± 2
O=C1NC(=O)C(C[N+](=O)[O-])C1=[B-](O)O → O=NOCC1C(=O)NC(=O)C1=[B-](O)O: 285 ± 4, 30 ± 4
O=C=C1C(=S)OCCC1Cl → O=C=C1[C]SOCCC1Cl: 358 ± 9, 178 ± 3